Easiest reactions found, calculated (gas phase, electronic energies; products apart; closed-shell steps only; machine-learned potential)

Reactant: CS(=O)C(C=O)/C=C\C#N
Product: C=S=O.N#C/C=C\C=C\O
Reaction energy: 65 ± 3 kJ/mol
Barrier: 144 ± 3 kJ/mol

Reactant: CS(=O)C(C=O)/C=C\C#N
Product: C[S+](O)C(/C=C\C#N)=C/[O-]
Reaction energy: 31 ± 3 kJ/mol
Barrier: 176 ± 3 kJ/mol

Reactant: CS(=O)C(C=O)/C=C\C#N
Product: [CH2-][S+](O)C(C=O)/C=C\C#N
Reaction energy: 118 ± 3 kJ/mol
Barrier: 222 ± 3 kJ/mol

Reactant: CS(=O)C(C=O)/C=C\C#N
Product: [CH2-][S+]1OC(O)C1/C=C\C#N
Reaction energy: 109 ± 3 kJ/mol
Barrier: 233 ± 3 kJ/mol

Reactant: CS(=O)C(C=O)/C=C\C#N
Product: CS(=O)/C(C=O)=C\C=C=N
Reaction energy: 68 ± 3 kJ/mol
Barrier: 254 ± 3 kJ/mol

Reactant: NC(=O)/C=C\CC=O
Product: NC(=O)/C=C\C=C/O
Reaction energy: 4 ± 2 kJ/mol
Barrier: 118 ± 2 kJ/mol

Reactant: NC(=O)/C=C\CC=O
Product: NC1=CCCC(=O)O1
Reaction energy: -28 ± 2 kJ/mol
Barrier: 263 ± 2 kJ/mol

Reactant: NC(=O)/C=C\CC=O
Product: NC(=O)[C@H]1C[C@@H]1C=O
Reaction energy: 4 ± 2 kJ/mol
Barrier: 265 ± 2 kJ/mol

Reactant: NC(=O)/C=C\CC=O
Product: C=CCC=O.N=C=O
Reaction energy: 77 ± 2 kJ/mol
Barrier: 330 ± 2 kJ/mol

Reactant: O=CC(Br)/C=C\C1CC1
Product: Br.O=C/C=C/C=C1CC1
Reaction energy: 89 ± 3 kJ/mol
Barrier: 175 ± 3 kJ/mol

Reactant: O=CC(Br)/C=C\C1CC1
Product: CC/C=C/C=C(\Br)C=O
Reaction energy: -62 ± 3 kJ/mol
Barrier: 238 ± 3 kJ/mol

Reactant: O=CC(Br)/C=C\C1CC1
Product: BrC1=COC(C2CC2)C1
Reaction energy: -4 ± 3 kJ/mol
Barrier: 285 ± 3 kJ/mol

Reactant: O=CC(Br)/C=C\C1CC1
Product: BrC1=CC(C2CC2)OC1
Reaction energy: 5 ± 3 kJ/mol
Barrier: 296 ± 9 kJ/mol

Reactant: O=CC(Br)/C=C\C1CC1
Product: O/C=C(Br)\C=C/C1CC1
Reaction energy: 17 ± 3 kJ/mol
Barrier: 299 ± 3 kJ/mol

Reactant: O=CC(Br)/C=C\C1CC1
Product: Br[C@H]1CO[C@H]1C=C1CC1
Reaction energy: 126 ± 3 kJ/mol
Barrier: 343 ± 9 kJ/mol

Reactant: C=CC(C=O)c1ccc(C#N)cc1
Product: C=C/C(C=O)=C1/C=CC(C#N)=CC1
Reaction energy: 102 ± 4 kJ/mol
Barrier: 365 ± 4 kJ/mol